Computed reactions, easiest found (gas phase, electronic energies; reactants and products apart; closed-shell steps only)

reaction, barrier, reaction energy (kJ/mol)
CCC1=C(SC)NN1C>>CC/C(=N\C)C(=N)SC,97 ± 3,-168 ± 3
CCC1=C(SC)NN1C>>CCC1(SC)[C]NN1C,232 ± 3,153 ± 3
N[C@@H]1C=C(CCl)[C@@H](S)C1>>N[C@H]1C[C@@H]2S[C@]2(CCl)C1,239 ± 3,-23 ± 3
CC(Cl)/C(=C/O)CS>>C=C(C=O)C(C)Cl.S,151 ± 2,51 ± 2
CC(Cl)/C(=C/O)CS>>C/C=C(/CS)C(O)Cl,167 ± 2,9 ± 2
FC1=C(Br)C2=CC2N1>>N=C(F)C(Br)=C1C=C1,71 ± 2,-82 ± 2
FC1=C(Br)C2=CC2N1>>FC1=NC2CC2=C1Br,198 ± 2,-77 ± 2
C=C(N)[C@@](C)(O)[C@H](N)Cl>>C=C(N)C(C)(O)C=N.Cl,101 ± 3,75 ± 3
C=C(N)[C@@](C)(O)[C@H](N)Cl>>C=CN.CC(=O)C(N)Cl,439 ± 3,63 ± 3
C[C@@]12CS[C@]1(F)C2>>C=C(C)CC(F)=S,162 ± 9,-75 ± 2
C[C@@]12CS[C@]1(F)C2>>C=C(F)C1(C)CS1,238 ± 9,-58 ± 2
C[C@@]12CS[C@]1(F)C2>>C=C(C)C1(F)CS1,243 ± 9,-53 ± 2
C[C@@]12CS[C@]1(F)C2>>C=C1SCC1(C)F,250 ± 9,-72 ± 2
C[C@@]12CS[C@]1(F)C2>>CC1=C(CF)SC1,259 ± 9,-44 ± 2
C[C@@]12CS[C@]1(F)C2>>CC1(CS)C=C1F,264 ± 9,118 ± 2
O=NC1NCNO1>>O=N/C=[NH+]/CN[O-],119 ± 9,103 ± 9
O=NC1NCNO1>>O/N=C1\NCNO1,272 ± 2,-94 ± 2
O=NC1NCNO1>>O=N/C=N\CNO,315 ± 2,43 ± 9
CC1=C(NN)C1.FC1(CS)CN1>>CC1C/C1=[NH+]/[NH-].FC1(CS)CN1,152 ± 4,21 ± 4
CC1=C(NN)C1.FC1(CS)CN1>>C[C@@]1([C@](F)(CN)CS)C/C1=[NH+]\[NH-],249 ± 9,-139 ± 4